Computed reactions, easiest found (electronic energies, gas phase; relative to separate molecules; machine-learned potential, ±0.8 kcal/mol)

{"reactant": "CC1=C(F)CN1.S=CC1CNS1", "reactions_kcal_mol": [{"product": "C[C@@]12NC[C@]1(F)[C@H]([C@@H]1CNS1)S2", "reaction_energy": -38.5, "barrier": 0.0, "type": "[2+2] cycloaddition"}]}